Computed barriers for different R in [R]C=CC1CC1 (gas phase, no zero-point energy; closed-shell steps only; lowest routes found)

R = 4-(trifluoromethyl)phenyl: FC(F)(F)c1ccc(/C=C/C2CC2)cc1 → C=C(C)/C=C/c1ccc(C(F)(F)F)cc1

| R | barrier (kcal/mol) | reaction energy (kcal/mol) |
|---|---|---|
| isopropyl | 70.1 ± 2.0 | -12.7 ± 0.3 |
| 2-thienyl | 70.5 ± 2.1 | -13.1 ± 0.7 |
| phenoxy | 71.0 ± 2.1 | -12.7 ± 0.5 |
| trifluoromethyl | 71.0 ± 2.1 | -12.1 ± 0.6 |
| tert-butyl | 71.0 ± 2.0 | -11.8 ± 0.4 |
| 4-(trifluoromethyl)phenyl | 71.2 ± 2.3 | -12.9 ± 1.1 |
| 4-pyridyl | 71.3 ± 2.1 | -12.8 ± 0.8 |
| difluoromethyl | 71.4 ± 2.1 | -12.2 ± 0.6 |
| oxiranyl | 72.0 ± 2.0 | -12.1 ± 0.3 |
| chloromethyl | 72.4 ± 2.1 | -11.3 ± 0.5 |